Calculated relative energies of isomers, kcal/mol (electronic energies, gas phase; best shapes found; from a machine-learned potential, ±0.6 kcal/mol)

CPC(=N)C(C)C(=N)O < CPC1=C(C)C(O)NN1 < CPC(=N)[C@@]1(C)N[C@H]1O < CP/C(NN)=C(\C)C=O < CP/C(=[NH+]/[NH-])C(C)C=O
0, 23, 26, 28, 43

---

C[C@@H](N)[Si@](C)(O)S < C[C@@H](N)[Si@@H](S)CO < CC([NH3+])[Si-](S)CO
0, 54, 84